Calculated relative energies of isomers, kcal/mol (gas phase, no zero-point energy; best shapes found; machine-learned potential)

| isomer | energy |
|---|---|
| CCC1=C([SiH3])C(F)=C(C)PC1 | 0.0 |
| CCC1=CPC(C)C(F)=C1[SiH3] | 0.8 ± 0.8 |
| C=C1PCC(CC)C([SiH3])=C1F | 2.8 ± 0.8 |
| CCC1=CP[C@@]2(C)[C@H](F)[C@@]12[SiH3] | 12.0 ± 0.8 |
| C=C(CC)/C([SiH3])=C(/F)C(C)=P | 25.9 ± 0.8 |

---

| isomer | energy |
|---|---|
| C/C=C1C=P\1 | 0.0 |
| CC1=CC=P1 | 6.1 ± 0.4 |
| CC1C2=CP21 | 22.9 ± 0.4 |
| CC1=C2C=[PH]12 | 36.4 ± 0.4 |

---

| isomer | energy |
|---|---|
| CN1CC(=N)C(C(C)(C)C)C1=O | 0.0 |
| CN(CC#N)C(=O)CC(C)(C)C | 7.6 ± 0.8 |
| C/N=C(\CC(C)(C)C)OCC#N | 24.2 ± 0.8 |

---

| isomer | energy |
|---|---|
| CC/C=C/N(C)C(=O)CCCl | 0.0 |
| C/C=C/CN(C)C(=O)CCCl | 3.3 ± 0.8 |
| C=CCCN(C)C(=O)CCCl | 5.9 ± 0.8 |
| CN(CC1CC1)C(=O)CCCl | 10.8 ± 0.8 |
| CN1C[C@@H]2C[C@@H]2O[C@@H]1CCCl | 31.4 ± 0.8 |

---

| isomer | energy |
|---|---|
| CC1=CCN(C)C(=O)C1[SiH3] | 0.0 |
| CC#CCN(C)C(=O)C[SiH3] | 35.1 ± 0.7 |
| CC#CCN(C)/C(O)=C/[SiH3] | 53.8 ± 0.7 |
| C=C=C(C)O/C(C[SiH3])=N\C | 56.7 ± 0.7 |
| CC1=C=CN(C)C1(O)C[SiH3] | 73.5 ± 0.7 |

---

| isomer | energy |
|---|---|
| COC1(O)CCCN1 | 0.0 |
| COC(=N)CCCO | 4.8 ± 0.6 |
| CCC/C(=N/O)OC | 38.8 ± 0.6 |
| COC1(NO)CCC1 | 55.4 ± 0.6 |